Lowest calculated barriers found (electronic energies, gas phase; products apart; closed-shell steps only; machine-learned potential)

CC1(N)CC=C(SN)O1
- CC(=N)CCC(=O)SN: reaction energy -11.4 ± 0.6 kcal/mol, activation energy 27.4 ± 0.6 kcal/mol
- C=C(N)CCC(=O)SN: reaction energy -6.1 ± 0.6 kcal/mol, activation energy 50.1 ± 0.6 kcal/mol
- C/C(N)=C\CC(=O)SN: reaction energy -6.2 ± 0.6 kcal/mol, activation energy 58.3 ± 0.6 kcal/mol
- CC1(N)C=CC(=S)O1.N: reaction energy -7.4 ± 0.6 kcal/mol, activation energy 68.2 ± 0.6 kcal/mol

C=C(C)[C@@H](F)C[C@@H](C)CN
- C=C(C)CN.CC(C)=CF: reaction energy 22.6 ± 0.7 kcal/mol, activation energy 60.5 ± 0.7 kcal/mol
- C=C(C)/C=C\C(C)CN.F: reaction energy 13.9 ± 0.7 kcal/mol, activation energy 60.6 ± 0.7 kcal/mol
- C=C(C)/C=C/C(C)CN.F: reaction energy 8.8 ± 0.7 kcal/mol, activation energy 63.1 ± 0.7 kcal/mol
- C[C@H]1CNC[C@H](C)[C@@H](F)C1: reaction energy -10.6 ± 0.7 kcal/mol, activation energy 68.1 ± 0.7 kcal/mol
- CC1(C)[C@@H](F)C[C@@]1(C)CN: reaction energy 0.6 ± 0.7 kcal/mol, activation energy 95.9 ± 0.7 kcal/mol
- C=C(C)C(C)F.C=CCN: reaction energy 24.6 ± 0.7 kcal/mol, activation energy 96.1 ± 2.1 kcal/mol
- CC1(C)C[C@@H](CN)C[C@@H]1F: reaction energy -16.7 ± 0.7 kcal/mol, activation energy 96.1 ± 0.7 kcal/mol
- C=C(C)C(F)CCC.C=N: reaction energy 22.2 ± 0.7 kcal/mol, activation energy 106.6 ± 0.7 kcal/mol

O[C@@]12NS[C@@H]1O2
- [O-]/C=C(\O)[NH+]=S: reaction energy -33.0 ± 0.4 kcal/mol, activation energy 10.3 ± 0.4 kcal/mol
- N=[S+]/C=C(/[O-])O: reaction energy -33.0 ± 0.4 kcal/mol, activation energy 17.6 ± 0.4 kcal/mol
- [CH]SNC(=O)O: reaction energy -13.1 ± 0.4 kcal/mol, activation energy 30.1 ± 0.4 kcal/mol